Loss of hydrogen sulfide, calculated reaction energy and barrier (gas phase, electronic energies; products apart; closed-shell steps only)

(reaction energy, barrier; kcal/mol)
C=C=C(Br)[C@@H](C)[C@](O)(S)CC | C=C=C(Br)C(C)C(=O)CC.S | 6.0 ± 0.8 | 43.6 ± 0.8
C/C(SS)=C(/C)C(=O)C(=O)O | C=C(C(=O)C(=O)O)C(C)=S.S | 21.3 ± 0.8 | 54.6 ± 0.8
CCOC(C)(S)CN | CCO/C(C)=C\N.S | 18.2 ± 0.6 | 54.2 ± 0.6
N[C@@]1(C(=O)O)O[C@H]1S | N=C(C=O)C(=O)O.S | 3.8 ± 0.6 | 28.6 ± 0.6
BSC(N)S | BSC=N.S | 14.2 ± 0.3 | 43.6 ± 0.4
CCOCCOC(C)S | C=COCCOCC.S | 22.5 ± 0.6 | 58.1 ± 0.6